Easiest reactions found, calculated (electronic energies, gas phase; machine-learned potential)

From C=C1O[C@H]2N[C@H]2C1=O
- C=C1OC=[NH+]C=C1[O-]: energy change 19 ± 2 kJ/mol; barrier 188 ± 3 kJ/mol
- CC(=O)C(=O)C1C=N1: energy change 32 ± 2 kJ/mol; barrier 228 ± 2 kJ/mol
- C=C1OC=NCC1=O: energy change -76 ± 2 kJ/mol; barrier 258 ± 2 kJ/mol
- C=C1OCC(=N)C1=O: energy change -56 ± 2 kJ/mol; barrier 271 ± 9 kJ/mol
- C=C(O)C(=O)C1C=N1: energy change 51 ± 2 kJ/mol; barrier 271 ± 2 kJ/mol
- O=C1C[NH+]2[CH-]C2C1=O: energy change 176 ± 2 kJ/mol; barrier 307 ± 2 kJ/mol